Lowest calculated barriers found (electronic energies, gas phase; products apart; closed-shell steps only; machine-learned potential)

Start: C=C(F)CCCC

| product | barrier (kcal/mol) | reaction energy (kcal/mol) | kind |
|---|---|---|---|
| C=C(C)F.C=CC | 60 ± 1 | 23 ± 1 | loss of propene |
| C[C@@H]1CC[C@]1(C)F | 68 ± 1 | -1 ± 1 |  |
| C=C=CCCC.F | 75 ± 1 | 27 ± 1 | loss of hydrogen fluoride |
| C#CCCCC.F | 75 ± 1 | 27 ± 1 | loss of hydrogen fluoride |
| CC1(F)CCCC1 | 75 ± 2 | -19 ± 1 |  |

---

Start: C/N=C1/C=CSCC1

| product | barrier (kcal/mol) | reaction energy (kcal/mol) | kind |
|---|---|---|---|
| CNC1=C=CSCC1 | 63 ± 1 | 34 ± 1 | [1,3] hydrogen shift |
| C=C.CN=C=CC=S | 65 ± 1 | 50 ± 1 | retro-[4+2] cycloaddition |
| C=CC(/C=C\S)=N\C | 75 ± 2 | 20 ± 1 |  |
| CN1C2=CC1SCC2 | 79 ± 1 | 61 ± 1 | ring closure (ring of 4) |
| C=C/C(CC=S)=N\C | 84 ± 1 | 24 ± 1 |  |
| C=NC1=CCSCC1 | 89 ± 1 | 6 ± 1 | [1,5] hydrogen shift |

---

Start: C=C1CCC(=O)/C(=C/C)O1

| product | barrier (kcal/mol) | reaction energy (kcal/mol) | kind |
|---|---|---|---|
| C=C[C@@]12O[C@]1(C)CCC2=O | 48 ± 1 | 5 ± 1 |  |
| C=C1CC=C(O)/C(=C/C)O1 | 69 ± 1 | 9 ± 1 | [1,3] hydrogen shift |
| C=CC1=C(O)CCC(=C)O1 | 73 ± 1 | 12 ± 1 | [1,5] hydrogen shift |
| C#CCCC(=O)C(=O)CC | 76 ± 1 | 19 ± 1 |  |
| C#CCCC(=O)/C(O)=C/C | 82 ± 1 | 21 ± 1 |  |